Calculated relative energies of isomers, kcal/mol (electronic energies, gas phase; best shapes found; from a machine-learned potential, ±0.5 kcal/mol)

CC#COC(=O)/C(O)=C\C < C=CC(=O)C(O)OC#CC < CC#CO[C@H]1O[C@@H](C)C1=O < CC(=C=O)OC1=COC1C < CC#COC1OC(C)=C1O < CC#CO[C@H]1O[C@@]2(C)O[C@@H]12
0.0, 13.2, 23.3, 26.8, 40.4, 48.8

---

NC(N)OC(=O)CP < N[C@H]1N[C@@](O)(CP)O1 < NC(N)OC1(O)CP1
0.0, 22.8, 25.5

---

CC1=NCCC1P < C[C@]12NCC[C@H]1P2 < C=C1NCCC1P < C/C=N/CCC=P
0.0, 6.9, 8.1, 21.6

---

CS(=O)(=O)/C=C/CCl < O=S1(=O)CC1CCCl < CS(=O)(O)=C/C=C\Cl < C=S(=O)(O)/C=C/CCl < CS(=O)(O)=C=CCCl
0.0, 16.0, 37.7, 46.6, 53.9